Calculated reaction energies (gas phase, electronic energies; products apart; from a machine-learned potential, ±2 kJ/mol)

C=C=C[CH:1]1C=C[C:2]1=O → C=C=C/[CH:1]=C/C=[C:2]=O (ring opening): broken C1-C2; energy change -26 kJ/mol

C=C=C[CH:1]1C=C[C:2]1=O → C=C=C/[CH:1]=C\C=[C:2]=O (ring opening): broken C1-C2; energy change -30 kJ/mol

O=C1C=[CH:3][CH:2]1C=C=[CH2:1] → O=C(C=[CH2:3])/[CH:2]=C/C#[CH:1] (rearrangement): broken C1-H4, C2-C3; formed C3-H4; energy change -28 kJ/mol

---

CC(=O)CC(=O)[C:1](CCC(=[O:3])[OH:4])=[O:2] → CC(=O)CC(=O)[C:1]1([OH:2])CCC(=[O:4])[O:3]1 (rearrangement): broken O4-H5; formed C1-O3, O2-H5; energy change -14 kJ/mol

CC([CH2:1]C(=O)C(=O)CCC(=O)O)=[O:2] → C/C(=[CH:1]\C(=O)C(=O)CCC(=O)O)[OH:2] ([1,3] hydrogen shift): broken C1-H3; formed O2-H3; energy change 15 kJ/mol

O=C(O)CCC(=O)C(=O)CC([CH3:1])=[O:2] → O=C(O)CCC(=O)C(=O)CC(=[CH2:1])[OH:2] ([1,3] hydrogen shift): broken C1-H3; formed O2-H3; energy change 42 kJ/mol

CC(=O)CC(=O)C(=O)C[CH2:1][C:2](=O)[OH:3] → CC(=O)CC(=O)C(=O)C[CH:1]=[C:2]=O.[OH2:3] (loss of water): broken C1-H4, C2-O3; formed O3-H4; energy change 164 kJ/mol

CC(=O)CC(=O)C(=O)C[CH2:1][C:2](=O)[OH:3] → CC(=O)CC(=O)C(=O)C[CH3:1].O=[C:2]=[O:3] (loss of carbon dioxide): broken C1-C2, O3-H4; formed C1-H4; energy change -22 kJ/mol

O=C(O)CCC(=O)C(=O)[CH2:1][C:2](=O)[CH3:3] → O=C(O)CCC(=O)C(=O)[CH:1]=[C:2]=O.[CH4:3] (loss of methane): broken C1-H4, C2-C3; formed C3-H4; energy change 74 kJ/mol